Loss of ethylene, calculated (electronic energies, gas phase; products apart; closed-shell steps only)

reaction energy, barrier in kcal/mol
C=C[C@]1(CC)O[Si@@H]1C | C/C=C1\O[SiH]1C.C=C | 30.3 ± 0.6 | 66.0 ± 0.6
NS(=O)(=O)CCCl | C=C.NS(=O)(=O)Cl | 28.3 ± 0.5 | 96.3 ± 2.1
CCN(C=O)C(=O)Cl | C=C.O=C/N=C(/O)Cl | 45.0 ± 0.6 | 65.1 ± 0.6
C=NC(/C=C/Cl)CC | C/N=C/C=C/Cl.C=C | 25.5 ± 0.6 | 55.2 ± 0.6
CC/N=C(/NC)SCC | C=C.CCSC(=N)NC | 19.2 ± 0.6 | 72.8 ± 0.6
CCNC(F)=C(C)C | C=C.CC(C)C(=N)F | 9.9 ± 0.6 | 49.1 ± 0.6
CCC1C=CCO1 | C1=COCC1.C=C | 26.2 ± 0.3 | 63.4 ± 0.3
CCC1(N=N)N=CNN1 | C=C.N=NC1=NCNN1 | 35.5 ± 0.6 | 72.0 ± 0.7
C=NC(CC)C(=N)O | C/N=C/C(=N)O.C=C | 25.7 ± 0.6 | 60.9 ± 0.6
CCN(C=O)C(=O)Cl | C=C.O=C(Cl)/N=C/O | 36.9 ± 0.6 | 62.7 ± 0.6